Computed reactions, easiest found (electronic energies, gas phase; reactants and products apart; from a machine-learned potential)

# C=C(F)C(C)F.CP(C)CN
→ C[C@@H](F)[C@@](C)(F)NCP(C)C: energy change -125 ± 3 kJ/mol   barrier 195 ± 3 kJ/mol
→ C[C@@H](F)[C@](N)(F)CCP(C)C: energy change -149 ± 3 kJ/mol   barrier 320 ± 9 kJ/mol
→ C=C(F)C(C)CP(C)CN.F: energy change -39 ± 3 kJ/mol   barrier 364 ± 3 kJ/mol
→ C=C(CP(C)CN)C(C)F.F: energy change -47 ± 3 kJ/mol   barrier 373 ± 3 kJ/mol


# C/C=C(C)/C=C\F
→ CC1=C[C@@H](F)[C@H]1C: energy change 22 ± 2 kJ/mol   barrier 205 ± 2 kJ/mol


# CC[C@@H]1C(=O)NC(=O)[C@H]1OC
→ CC[C@@H]1C(O)=NC(=O)[C@H]1OC: energy change 69 ± 3 kJ/mol   barrier 228 ± 3 kJ/mol
→ CCCC(OC)C(=O)N=C=O: energy change 78 ± 3 kJ/mol   barrier 451 ± 3 kJ/mol
→ CCC(COC)C(=O)N=C=O: energy change 76 ± 3 kJ/mol   barrier 456 ± 3 kJ/mol


# C[C@@H]1C(=O)NC(=O)[C@H]1S
→ C[C@@H]1C(=O)N[C@@]2(O)S[C@@H]12: energy change 93 ± 3 kJ/mol   barrier 139 ± 3 kJ/mol
→ C[C@@H]1C(=O)N=C(O)[C@H]1S: energy change 70 ± 3 kJ/mol   barrier 231 ± 3 kJ/mol
→ C[C@@H]1C(O)=NC(=O)[C@H]1S: energy change 67 ± 3 kJ/mol   barrier 235 ± 3 kJ/mol
→ CC1C(=O)NC(O)=C1S: energy change 76 ± 3 kJ/mol   barrier 326 ± 3 kJ/mol
→ CCC(=O)NC(=O)C=S: energy change 111 ± 3 kJ/mol   barrier 358 ± 3 kJ/mol
→ C=CC(=O)N/C(O)=C\S: energy change 149 ± 3 kJ/mol   barrier 361 ± 3 kJ/mol
→ CC(C(N)=O)C(S)=C=O: energy change 132 ± 3 kJ/mol   barrier 362 ± 3 kJ/mol
→ CC(CS)C(=O)N=C=O: energy change 73 ± 3 kJ/mol   barrier 463 ± 3 kJ/mol


# COC(=C=S)CO
→ C=C(OC)C(O)=S: energy change -108 ± 2 kJ/mol   barrier 201 ± 2 kJ/mol
→ C=O.COC#CS: energy change 155 ± 2 kJ/mol   barrier 210 ± 2 kJ/mol
→ C=O.OCC#CS: energy change 89 ± 2 kJ/mol   barrier 214 ± 2 kJ/mol
→ COC1=C(S)OC1: energy change 38 ± 2 kJ/mol   barrier 250 ± 2 kJ/mol
→ C=O.COC=C=S: energy change 94 ± 2 kJ/mol   barrier 295 ± 2 kJ/mol
→ C=O.C[OH+]C#C[S-]: energy change 367 ± 2 kJ/mol   barrier 300 ± 2 kJ/mol


# O=C(O)C1BC1
→ O=C=CCBO: energy change -145 ± 2 kJ/mol   barrier 15 ± 2 kJ/mol
→ OC(=[OH+])C1[BH-]=C1: energy change 115 ± 2 kJ/mol   barrier 138 ± 2 kJ/mol
→ O=C1C=C[BH2-][OH+]1: energy change -68 ± 2 kJ/mol   barrier 157 ± 2 kJ/mol
→ OC(O)=C1BC1: energy change 103 ± 2 kJ/mol   barrier 246 ± 2 kJ/mol


# C/N=C1/OCCC1=C=O
→ C=NC1=C(C=O)CCO1: energy change -5 ± 3 kJ/mol   barrier 106 ± 3 kJ/mol


# C[C@@](P)(OC=O)[C@H](O)S
→ CC(P)(C=S)OC=O.O: energy change 52 ± 3 kJ/mol   barrier 153 ± 3 kJ/mol
→ C=C(P)C(O)S.O=CO: energy change 67 ± 3 kJ/mol   barrier 195 ± 3 kJ/mol
→ C/C(P)=C(/O)S.O=CO: energy change 29 ± 3 kJ/mol   barrier 202 ± 3 kJ/mol
→ CC(P)(C=O)OC=O.S: energy change 49 ± 3 kJ/mol   barrier 209 ± 3 kJ/mol
→ CC(=P)C(O)S.O=CO: energy change 52 ± 3 kJ/mol   barrier 218 ± 3 kJ/mol
→ CC(P)OC=O.OC=S: energy change 42 ± 3 kJ/mol   barrier 340 ± 3 kJ/mol